Computed reactions, easiest found (gas phase, no zero-point energy; products apart; closed-shell steps only; machine-learned potential, ±3 kJ/mol)

CC(S)N=C=C=CO
- CC=S.N#C/C=C\O: barrier 84 kJ/mol; ΔE = -83 kJ/mol
- CC=S.N#C/C=C/O: barrier 92 kJ/mol; ΔE = -72 kJ/mol
- C=CS.N#C/C=C/O: barrier 149 kJ/mol; ΔE = -61 kJ/mol
- CC(S)N=C=CC=O: barrier 164 kJ/mol; ΔE = -87 kJ/mol
- CC(S)NC#CC=O: barrier 182 kJ/mol; ΔE = -19 kJ/mol

CSC(OC(=O)O)P(F)CBr
- CSC(O)P(F)CBr.O=C=O: barrier 188 kJ/mol; ΔE = -11 kJ/mol
- CSC(CP(F)Br)OC(=O)O: barrier 242 kJ/mol; ΔE = -92 kJ/mol
- CS[C@@H]1O[C@](O)(CBr)OP1F: barrier 268 kJ/mol; ΔE = -27 kJ/mol
- CS/C(OC(=O)O)=P/CBr.F: barrier 287 kJ/mol; ΔE = +163 kJ/mol
- CSC(OC(=O)O)/P=C/Br.F: barrier 294 kJ/mol; ΔE = +169 kJ/mol
- CS[C@@H]1OC(O)(O)[C@H](Br)P1F: barrier 306 kJ/mol; ΔE = +44 kJ/mol
- OC1(O)CSC(P(F)CBr)O1: barrier 342 kJ/mol; ΔE = +41 kJ/mol

C[C@@H]1CO[C@@H](N)C1(C)C
- CC(CO)C(C)(C)C=N: barrier 235 kJ/mol; ΔE = +49 kJ/mol
- CC(C)C(C)COC=N: barrier 417 kJ/mol; ΔE = +32 kJ/mol